Calculated barriers (gas phase, no zero-point energy; relative to separate molecules; closed-shell steps only)

CO[C:3]1=C(C)[CH2:4]1.NCS[C:2]#[N:1]>>CO[C:3]1([C:2](SCN)=[NH:1])C(C)=[CH:4]1
broken C4-H5; formed N1-H5, C2-C3
activation energy 111 ± 3 kJ/mol

CC[C@H]1C(CP)=C=N[C@@H:2]([Br:3])[NH:1]1>>CCC1C(CP)=C=N[CH:2]=[N:1]1.[BrH:3]
broken N1-H4, C2-Br3; formed Br3-H4
activation energy 58 ± 3 kJ/mol

CC[C@@H]1N[C@H](Br)N=[C:1]=[C:2]1C[PH2:3]>>CC[C@@H]1N[C@H](Br)N=[CH:1][C@:2]12C[PH:3]2
broken P3-H4; formed C1-H4, C2-P3
activation energy 59 ± 3 kJ/mol

CC[C@@H:1]1[NH:2][C@H](Br)[N:3]=C=[C:4]1CP>>CC/[CH:1]=[N:2]/C(Br)[NH:3]C#[C:4]CP
broken C1-C4, N2-H5; formed N3-H5
activation energy 172 ± 3 kJ/mol

PCC1=[C:4]=N[C@@H](Br)N[C@H:3]1[CH2:2][CH3:1]>>PCC1=[CH:3]NC(Br)N=[CH:4]1.[CH2:1]=[CH2:2]
broken C1-H5, C2-C3; formed C4-H5
activation energy 203 ± 3 kJ/mol

FC1[SiH2:1][CH2:2][C:3]1(Cl)[Cl:4]>>FC([SiH2:1][Cl:4])[C:3](Cl)=[CH2:2]
broken Si1-C2, C3-Cl4; formed Si1-Cl4
activation energy 192 ± 2 kJ/mol

CCSC([CH2:3][C:2]#[CH:1])=[S:4]>>CCSc1[cH:3][cH:2][cH:1][s:4]1
broken C3-H5; formed C1-S4, C2-H5
activation energy 194 ± 2 kJ/mol

C#CCC(=[S:1])[S:2][CH2:3][CH3:4]>>C#CCC([SH:1])=[S:2].[CH2:3]=[CH2:4]
broken S2-C3, C4-H5; formed S1-H5
activation energy 206 ± 2 kJ/mol

CCS[C:3]([CH2:2]C#[CH:1])=[S:4]>>CCS[CH:3]1[CH:2]=C=[CH:1][S:4]1
broken C2-H5; formed C1-S4, C3-H5
activation energy 230 ± 2 kJ/mol

C[CH2:3]SC(=S)C[C:2]#[CH:1]>>C[CH:3]1SC(=S)C[C:2]1=[CH2:1]
broken C3-H4; formed C1-H4, C2-C3
activation energy 324 ± 9 kJ/mol

C(=[CH:1]\C1CCC1)/[SH:2]>>C([CH2:1]C1CCC1)=[S:2]
broken S2-H3; formed C1-H3
activation energy 220 ± 2 kJ/mol

C1CC(/[CH:1]=[CH:2]/[SH:3])C1>>C1CC([CH:1]2[CH2:2][S:3]2)C1
broken S3-H4; formed C1-S3, C2-H4
activation energy 223 ± 9 kJ/mol

C[SiH]1C(=[CH2:1])[NH:2]1.N=NCC[C:4]#[CH:3]>>C[SiH]1C([CH2:1]/[CH:3]=[CH:4]/CCN=N)=[N:2]1
broken N2-H5; formed C1-C3, H5-C4
activation energy 114 ± 3 kJ/mol

C/C(=N/C(N=C=N)=[O:2])[NH2:1]>>CC(/N=C(/N=C=N)[OH:2])=[NH:1]
broken N1-H3; formed O2-H3
activation energy 47 ± 3 kJ/mol

C/C(N)=N/C(N=C=[NH:2])=[O:1]>>C/C(N)=N/C(=N/C#[N:2])[OH:1]
broken N2-H3; formed O1-H3
activation energy 126 ± 3 kJ/mol

C/C(=N/[C:2](=O)[N:3]=C=N)[NH2:1]>>CC(N=[C:2]=O)=[NH:1].N=C=[NH:3]
broken N1-H4, C2-N3; formed N3-H4
activation energy 132 ± 3 kJ/mol

C=C1CCN([BH2:1])[CH:2]1[F:3]>>C=C1CC[N+]([BH2-:1][F:3])=[CH:2]1
broken C2-F3; formed B1-F3
activation energy 116 ± 2 kJ/mol

BN1CCC(=[CH2:1])[CH:2]1[F:3]>>BN1CCC([CH2:1][F:3])=[CH:2]1
broken C2-F3; formed C1-F3
activation energy 236 ± 2 kJ/mol

C=C1C[CH2:3][N:2]([BH2:1])C1F>>C=C(C[CH3:3])C(F)[N:2]=[BH:1]
broken B1-H4, N2-C3; formed C3-H4
activation energy 339 ± 2 kJ/mol

FC1N([BH2:1])CC[C:2]1=[CH2:3]>>F[C@@H]1N2CC[C@@:2]1([CH3:3])[BH:1]2
broken B1-H4; formed B1-C2, C3-H4
activation energy 380 ± 2 kJ/mol

Cl/C=C\C([NH2:3])=[O:4].O=C(N1NN1)[C:2]#[N:1]>>O=C(N1NN1)[C:2](=[NH:1])[O:4]C(/C=C\Cl)=[NH:3]
broken N3-H5; formed N1-H5, C2-O4
activation energy 131 ± 4 kJ/mol

N#CC(=O)N1N[NH:1]1.NC(/C=[CH:3]\Cl)=[O:2]>>N#CC(=O)N1N[N:1]1[CH:3](Cl)/C=C(/N)[OH:2]
broken N1-H4; formed N1-C3, H4-O2
activation energy 176 ± 4 kJ/mol

N#C[C:1](N1NN1)=[O:2].O=C(/C=C\Cl)[NH2:3]>>N#C[C:1](N1NN1)([OH:2])[NH:3]C(=O)/C=C\Cl
broken N3-H4; formed C1-N3, O2-H4
activation energy 181 ± 4 kJ/mol

NC#[C:1]OCO.O=C(Cl)C[N:2]=O>>[NH2+]=C=[C:1](OCO)[N:2]([O-])CC(=O)Cl
formed C1-N2
activation energy 24 ± 4 kJ/mol

O=NC[C:2](Cl)=[O:3].OCOC#C[NH2:1]>>O=NC[C:2](Cl)([NH:1]C#COCO)[OH:3]
broken N1-H4; formed N1-C2, H4-O3
activation energy 162 ± 4 kJ/mol

C/N=[C:1]1/[C@H](C)C(=O)O[C@H:3](Cl)[O:2]1>>C/N=[CH:1]/C(C)C(=O)O[C:3](Cl)=[O:2]
broken C1-O2, C3-H4; formed C1-H4
activation energy 252 ± 3 kJ/mol

C/N=C1\O[C@@H:1](Cl)[O:2][C:3](=O)[C@H]1C>>C/N=C(\O[C:1](Cl)=[O:2])C(C)[CH:3]=O
broken C1-H4, O2-C3; formed C3-H4
activation energy 267 ± 3 kJ/mol

C/[N:1]=C1\O[C@@H](Cl)OC(=O)[C@H:2]1C>>C[NH:1]C1=[C:2](C)C(=O)OC(Cl)O1
broken C2-H3; formed N1-H3
activation energy 293 ± 3 kJ/mol

C/N=C1\O[C@@H](Cl)OC(=[O:1])[C@H:2]1C>>C/N=C1\OC(Cl)OC([OH:1])=[C:2]1C
broken C2-H3; formed O1-H3
activation energy 333 ± 3 kJ/mol

Br[C@@H]([C@H]1CO1)[SH:3].O=[C:1]=[C:2]1SC1F>>O=[C:1]([C@@H:2]1S[C@@H]1F)[S:3][C@@H](Br)[C@H]1CO1
broken S3-H4; formed C1-S3, C2-H4
activation energy 91 ± 4 kJ/mol

O=[C:1]=[C:2]1SC1F.S[C@@H](Br)[C@H]1[CH2:3][O:4]1>>O=[C:1]1[C@@:2]2(S[C@@H]2F)[CH2:3][C@H]([C@@H](S)Br)[O:4]1
broken C3-O4; formed C1-O4, C2-C3
activation energy 183 ± 4 kJ/mol